Easiest calculated reactions found for C=C=CC(F)(F)F, by partner (gas phase, electronic energies; relative to separate molecules; from a machine-learned potential, ±3 kJ/mol)

| partner | products | barrier (kJ/mol) | reaction energy (kJ/mol) |
|---|---|---|---|
| furan | FC(F)(F)/C=C1\C[C@@H]2C=C[C@H]1O2 | 87 | -105 |
| phosphoric acid | C/C(=C\C(F)(F)F)OP(=O)(O)O | 120 | -113 |
| silane | C=CC([SiH3])C(F)(F)F | 179 | -180 |
| hydrogen chloride | C=C(Cl)CC(F)(F)F | 182 | -131 |
| methyl azide | CN1N=NC/C1=C\C(F)(F)F | 80 | -194 |